Calculated barriers (gas phase, electronic energies; closed-shell steps only; machine-learned potential)

Start: C[C@@H]1N[C@@H](O)[C@H](SN)O1

| product | barrier (kJ/mol) | kind |
|---|---|---|
| C[C@H](N)O[C@H](C=O)SN | 180 ± 3 |  |
| C[C@@H]1N=C[C@H](SN)O1.O | 231 ± 3 | loss of water |
| C/C=N\[C@@H](O)[C@@H](O)SN | 237 ± 3 |  |
| C=CN[C@@H](O)[C@@H](O)SN | 314 ± 3 |  |
| CC(NC=O)OCSN | 339 ± 3 |  |
| C=CO[C@@H](SN)[C@@H](N)O | 342 ± 3 |  |

Start: O[C@@]1([SiH2]Br)O[C@@H]1F

| product | barrier (kJ/mol) | kind |
|---|---|---|
| Br.O=CC(=O)[SiH2]F | 85 ± 2 | loss of hydrogen bromide |
| O=C([SiH2]Br)C(O)F | 135 ± 2 |  |
| O/C(=[SiH]\Br)C(O)F | 205 ± 2 |  |

Start: C=C(O)N1SC1(C)C

| product | barrier (kJ/mol) | kind |
|---|---|---|
| C=C(C)S/N=C(\C)O | 148 ± 2 |  |
| C=C=O.CC1(C)NS1 | 159 ± 2 | loss of ketene |
| C=C(C)S/N=C(/C)O | 186 ± 2 |  |
| CC(=O)N1SC1(C)C | 215 ± 2 | [1,3] hydrogen shift |
| C=C(O)NSC(=C)C | 278 ± 3 |  |

Start: CCC1(C(C)C)COC1=S

| product | barrier (kJ/mol) | kind |
|---|---|---|
| C=C(CC)C(C)C.O=C=S | 186 ± 3 | retro-[2+2] cycloaddition |
| C=C.CC(C)C1=C(S)OC1 | 282 ± 3 | loss of ethylene |
| CC[C@@]1(CO)C(=S)C[C@H]1C | 379 ± 3 |  |
| CCC(C(=S)OC)=C(C)C | 416 ± 3 |  |

Start: CP(C)C[O-]

| product | barrier (kJ/mol) | kind |
|---|---|---|
| [CH2-]P(C)CO | 67 ± 2 | [1,4] hydrogen shift |
| CP(C)[CH-]O | 229 ± 2 | [1,2] hydrogen shift |

Start: C=C1[C@@H](C)O[C@]1(C)C(C)C

| product | barrier (kJ/mol) | kind |
|---|---|---|
| C=C(C(=C)C(C)O)C(C)C | 248 ± 2 |  |
| C=CC.CC1=C(C)C(C)O1 | 277 ± 2 | loss of propene |
| C=C=CC.CC(=O)C(C)C | 314 ± 2 | retro-[2+2] cycloaddition |